Computed reactant, transition state and product (electronic energies, gas phase; machine-learned potential, ±2 kJ/mol)

NC/N=N\C(N)Cl → Cl.N=C/N=N\CN (loss of hydrogen chloride)

14
reactant, positions in Å
N -0.598 1.590 -2.234
C -0.181 0.655 -1.231
N -1.164 0.555 -0.117
N -0.900 -0.075 0.914
C 0.401 -0.763 1.056
N 0.179 -1.850 1.908
Cl 1.548 0.517 1.720
H -0.648 2.522 -1.845
H -1.523 1.359 -2.569
H -0.087 -0.335 -1.679
H 0.789 0.957 -0.835
H 0.866 -1.079 0.129
H 1.030 -2.335 2.153
H -0.325 -1.566 2.737

14
transition state, 102 kJ/mol above the reactant
N -0.615 1.922 -1.781
C -0.295 0.724 -1.079
N -1.447 0.192 -0.300
N -1.248 -0.678 0.569
C 0.014 -1.220 0.812
N 0.330 -1.425 2.050
Cl 2.597 -0.381 0.533
H -0.752 2.698 -1.151
H -1.442 1.818 -2.349
H -0.049 -0.070 -1.790
H 0.580 0.859 -0.435
H 0.656 -1.613 0.035
H 1.318 -1.615 2.209
H -0.255 -1.058 2.785

14
product, 39 kJ/mol relative to the reactant
N -0.989 2.040 -1.709
C -0.539 0.889 -0.993
N -1.643 0.184 -0.278
N -1.353 -0.723 0.522
C 0.017 -1.093 0.714
N 0.557 -1.121 1.859
Cl 3.500 -1.993 1.278
H -1.404 2.714 -1.082
H -1.691 1.787 -2.390
H -0.096 0.176 -1.691
H 0.223 1.178 -0.268
H 0.573 -1.436 -0.156
H 2.323 -1.638 1.721
H -0.090 -0.811 2.584

Changing bonds at start, saddle and product (Å; atoms numbered as listed): C5-Cl7 1.84, 2.73, 3.64; N6-H13 1.01, 1.02, 1.85; Cl7-H13 2.93, 2.44, 1.31